Lowest calculated barriers found (electronic energies, gas phase; products apart; ±1.5 kJ/mol)

# C=CN(C=O)C(C)(C)N
* C=C/N=C/O.CC(C)=N, barrier 96 kJ/mol; ΔE 83 kJ/mol
* C/C=N/C=O.C=C(C)N, barrier 175 kJ/mol; ΔE 80 kJ/mol
* CC(C)(N)/N=C/CC=O, barrier 185 kJ/mol; ΔE 19 kJ/mol
# CC(N)NF
* CC(N)(N)F, barrier 183 kJ/mol; ΔE -235 kJ/mol
* CC(=N)N.F, barrier 208 kJ/mol; ΔE -195 kJ/mol
* CC1NN1.F, barrier 213 kJ/mol; ΔE -8 kJ/mol
* C/C=N/F.N, barrier 214 kJ/mol; ΔE 25 kJ/mol
* C/C=N\F.N, barrier 222 kJ/mol; ΔE 27 kJ/mol
* CC=N.NF, barrier 275 kJ/mol; ΔE 88 kJ/mol
* C=CN.NF, barrier 292 kJ/mol; ΔE 100 kJ/mol
# C=C[C@H](C)[C@](C)(O)CC
* C/C=C/C.CCC(C)=O, barrier 184 kJ/mol; ΔE 33 kJ/mol
* C/C=C\C.C=C(O)CC, barrier 262 kJ/mol; ΔE 86 kJ/mol
* CC[C@@]1(C)O[C@@H](C)[C@@H]1C, barrier 283 kJ/mol; ΔE 11 kJ/mol
* C=CC(C)C(=C)CC.O, barrier 289 kJ/mol; ΔE 67 kJ/mol
* CC[C@@]1(C)OCC[C@@H]1C, barrier 323 kJ/mol; ΔE -38 kJ/mol
* C=CC(C)C(C)=O.CC, barrier 373 kJ/mol; ΔE 42 kJ/mol
* C[C@H]1[C@H](C)[C@](C)(O)[C@@H]1C, barrier 404 kJ/mol; ΔE -5 kJ/mol